Lowest calculated barriers found (gas phase, no zero-point energy; ±0.6 kcal/mol)

product, barrier, reaction energy (kcal/mol)

Start: CN1COC(F)/C1=C/N
C[NH+]1COC(F)/C1=C/[NH-]	31.6	29.1  ([1,4] hydrogen shift)
CN(CF)/C(C=O)=C\N	44.8	-3.6